Calculated reaction path (gas phase, no zero-point energy; machine-learned potential, ±3 kJ/mol)

CC(C)CN=[N+]=[N-].[Cl-] → CC(C)CCl.[N-]=[N+]=[N-] (substitution at carbon)

Start (Å)
C 0.21 0.12 -1.09
N -0.96 0.58 -1.88
N -1.73 -0.30 -2.24
N -2.50 -1.05 -2.63
C -0.19 -0.39 0.29
C 1.03 -1.03 0.95
C -0.72 0.75 1.14
H 0.88 0.97 -0.99
H 0.72 -0.67 -1.66
H -0.97 -1.15 0.17
H 1.83 -0.30 1.02
H 0.78 -1.38 1.95
H 1.38 -1.89 0.37
H -1.56 1.25 0.66
H 0.08 1.49 1.29
H -1.05 0.39 2.12
Cl 2.68 2.16 0.33

Saddle point (Å), 119 kJ/mol above the start
C 0.65 0.41 -0.97
N -0.83 0.19 -2.50
N -1.75 -0.45 -2.10
N -2.64 -1.07 -1.66
C -0.06 -0.10 0.25
C 0.64 -1.31 0.86
C -0.29 1.01 1.28
H 0.59 1.45 -1.25
H 1.23 -0.24 -1.59
H -1.05 -0.44 -0.08
H 1.61 -1.02 1.25
H 0.03 -1.72 1.66
H 0.78 -2.09 0.11
H -0.82 1.84 0.83
H 0.66 1.37 1.66
H -0.90 0.63 2.10
Cl 2.75 1.03 -0.03

Product (Å), 50 kJ/mol from the start
C 1.00 0.47 -0.81
N -1.31 0.32 -2.89
N -2.04 -0.31 -2.20
N -2.76 -0.93 -1.50
C 0.11 -0.09 0.28
C 0.70 -1.34 0.92
C -0.23 0.96 1.33
H 0.56 1.34 -1.28
H 1.21 -0.27 -1.58
H -0.82 -0.37 -0.23
H 1.62 -1.11 1.45
H -0.01 -1.77 1.62
H 0.91 -2.09 0.16
H -0.68 1.84 0.86
H 0.66 1.28 1.87
H -0.95 0.56 2.04
Cl 2.63 0.99 -0.18

Bond lengths, start to saddle to product (Å; atoms in order): C1-N2 1.49, 2.14, 3.11; C1-Cl17 3.50, 2.39, 1.83


C=C(N)N1[C@@H]2C[C@H](O)[C@H]1N2 → C=C(N)[N-][C@@H]1C[C@H](O)C=[NH+]1 (ring opening)

Start (Å)
C 2.16 1.47 -0.29
C 1.62 0.24 -0.27
N 2.24 -0.89 -0.80
N 0.36 -0.09 0.27
C -0.64 1.02 0.41
C -1.79 0.29 1.09
C -1.77 -0.97 0.18
O -1.44 -2.17 0.84
C -0.66 -0.51 -0.77
N -1.05 0.90 -1.03
H 3.18 1.60 -0.62
H 1.62 2.34 0.03
H 2.13 -1.71 -0.22
H 3.21 -0.74 -1.04
H -0.31 1.98 0.80
H -1.58 0.03 2.12
H -2.71 0.85 1.02
H -2.71 -1.15 -0.34
H -0.58 -2.00 1.25
H -0.34 -1.15 -1.58
H -0.32 1.32 -1.59

Saddle point (Å), 89 kJ/mol above the start
C 1.99 1.46 -0.56
C 1.66 0.22 -0.06
N 2.47 -0.89 -0.32
N 0.52 -0.09 0.61
C -0.55 0.91 0.49
C -1.79 0.23 1.03
C -1.85 -0.96 0.06
O -1.38 -2.17 0.59
C -0.98 -0.44 -1.05
N -0.83 0.90 -0.98
H 2.94 1.61 -1.05
H 1.43 2.34 -0.27
H 2.30 -1.63 0.34
H 3.45 -0.66 -0.38
H -0.33 1.91 0.89
H -1.66 -0.10 2.06
H -2.66 0.88 0.95
H -2.85 -1.16 -0.31
H -0.47 -1.96 0.87
H -0.75 -0.99 -1.95
H -0.04 1.28 -1.52

Product (Å), 32 kJ/mol from the start
C 2.11 1.39 -0.44
C 1.81 0.24 0.23
N 2.80 -0.73 0.42
N 0.60 -0.17 0.71
C -0.45 0.70 0.44
C -1.79 0.14 0.90
C -2.08 -0.93 -0.14
O -1.28 -2.08 0.02
C -1.53 -0.31 -1.40
N -0.70 0.62 -1.11
H 3.12 1.61 -0.72
H 1.39 2.19 -0.55
H 2.59 -1.32 1.22
H 3.73 -0.36 0.47
H -0.29 1.76 0.66
H -1.70 -0.29 1.89
H -2.56 0.91 0.89
H -3.12 -1.24 -0.21
H -0.40 -1.72 0.31
H -1.63 -0.71 -2.40
H 0.01 0.98 -1.74

Bond lengths, start to saddle to product (Å; atoms in order): N4-C9 1.52, 2.26, 3.00